Loss of hydrogen chloride, calculated reaction energy (electronic energies, gas phase; products apart; closed-shell steps only; machine-learned potential, ±0.03 eV)

(reaction energy; eV)
C[C@@H]1C[C@@H](C)C1[C@@](O)(Cl)Br → C[C@@H]1C[C@@H](C)C1C(=O)Br.Cl: -0.15
N=C[C@@H](O)[C@H](O)Cl → Cl.N=CC(O)C=O: 0.59
C/C(N)=C\C(=O)Cl → C=C(N)C=C=O.Cl: 1.50
C[C@@]1(Cl)O[C@@H](O)O[C@H]1CON → C=C1O[C@@H](O)O[C@H]1CON.Cl: 1.00
NC(N)C1(Cl)CCO1 → Cl.NC(N)C1=CCO1: 1.27
C[C@@H]1C[C@@H](C)C1[C@@](O)(Cl)Br → C[C@@H]1C[C@@H](C)C1=C(O)Br.Cl: 0.78
CC[C@@](C)(Cl)CC[C@H](C)O → C=C(CC)CCC(C)O.Cl: 0.94
CC[C@@]1(C(=O)NO)CC[C@@H]1Cl → CCC1(C(=O)NO)C=CC1.Cl: 0.93
C#CC(O)(Cl)CCl → C#CCC(=O)Cl.Cl: -0.13
CC(CF)CCl → Cl.FCC1CC1: 1.12